Computed activation energies (electronic energies, gas phase; from a machine-learned potential)

product, barrier (kcal/mol)

Reactions of COC(=S)N1CSC1C=N
COC1=[N+](C([S-])C=N)CS1	38.4 ± 0.7  ([1,5] shift of a group)
COC1=[N+](C[S-])C(C=N)S1	40.1 ± 0.7  ([1,5] shift of a group)
COC(=S)/[N+](=C/C=N)C[S-]	41.7 ± 2.2  (ring opening)
CO/C1=N\CS/C=C/NS1	49.1 ± 0.7  ([3,3] sigmatropic shift)
COC(=S)N(C=S)/C=C\N	61.1 ± 2.1
COC1(S)NC=C2SCN21	67.1 ± 0.8

* * *

Reactions of C#CCPC1CC1
C=C=C.P=C1CC1	53.0 ± 0.5
C=C=CPC1CC1	53.6 ± 0.5  ([1,3] shift of a group)
C=C1CP1C1CC1	58.4 ± 2.1
C=C=CCCC=P	62.8 ± 0.5
C#CC/P=C/CC	70.5 ± 2.1
C=C1CP[C@@H]2C[C@H]12	81.2 ± 0.5
C#CCCC1CP1	99.2 ± 0.6